Isomers, calculated energies in kcal/mol (gas phase, no zero-point energy; best shapes found; from a machine-learned potential)

isomer,energy
C/C=C/N=C(\C)CC,0.0
C/C=C(/C)N/C=C/C,4.5 ± 0.6
C=C[C@@]1(C)N[C@H]1CC,15.1 ± 0.6
C=C([CH-]C)[NH2+]/C=C/C,69.0 ± 0.6

---

isomer,energy
CSC(=O)C(C=O)SC,0.0
CS/C(C=O)=C(\O)CS,5.0 ± 0.6
CSC(C=O)C(=O)CS,7.1 ± 0.6
CS[C@@H](C=O)[C@]1(O)CS1,14.5 ± 0.6
CSC(C=O)/C(O)=C\S,17.2 ± 0.6
CS/C(=C/O)C1(O)CS1,20.7 ± 0.6
CS[C@H]1[C@H](O)O[C@]12CS2,27.9 ± 0.6

---

isomer,energy
C=CC/C=C\[O-],0.0
C=C[CH-]/C=C\O,17.6 ± 0.2
C=CC/C=[C-]\O,40.8 ± 0.2
[CH-]=CC/C=C\O,43.0 ± 0.2

---

isomer,energy
C[C@@H]1S[C@H](O)C(=O)[C@]1(C)N,0.0
C[C@]1(N)C(=O)CO[C@@]1(C)S,5.8 ± 0.7
CC(=S)C(C)(N)C(=O)CO,14.1 ± 0.7
C=C1S[C@@](O)(CO)[C@@]1(C)N,18.5 ± 0.7
CC(=S)C(C)(N)/C(O)=C\O,24.4 ± 0.7
[CH2-]C([NH3+])(C(=O)CO)C(C)=S,76.3 ± 0.7